[1,3] hydrogen shift, calculated (gas phase, electronic energies; closed-shell steps only)

reaction energy, barrier in kcal/mol
C[BH2-]C(C#[O+])CCC#N → CBC(C=O)CCC#N: -22.9 ± 0.6, 7.1 ± 0.6
C/C(S)=N\CC#CO → CC(=S)NCC#CO: -13.6 ± 0.6, 26.9 ± 0.6
C=C=CO[C@H](C)[C@@H](Cl)C(=N)S → C=C=CO[C@H](C)[C@@H](Cl)C(N)=S: -12.7 ± 0.8, 30.6 ± 0.8
BC/C(N)=N/OC → B/C=C(/N)NOC: 2.6 ± 0.5, 40.7 ± 0.5
S=C=C=C=C1CNCC1S → [S+]#CC#C[C@H]1CNC[C@@H]1[S-]: 34.8 ± 2.1, 40.8 ± 2.1
CS(=O)CC(=N)OCc1ccccc1 → [CH2-][S+](O)CC(=N)OCc1ccccc1: 28.9 ± 1.0, 53.1 ± 1.0
COC(=N)CC(=O)OC → COC(=O)/C=C(\N)OC: 2.4 ± 0.6, 61.3 ± 0.6
COC(=N)C[SiH3] → CO/C(N)=C/[SiH3]: 7.2 ± 0.4, 63.2 ± 0.4
N=C(CN)OCC(N)=O → N=C(CN)O/C=C(\N)O: 22.9 ± 0.6, 65.9 ± 0.6
O=C=C(CS)CC=O → O=C=C(/C=C/O)CS: 7.7 ± 0.6, 66.8 ± 0.6
COC(=N)Cc1ccco1 → CO/C(N)=C\c1ccco1: 11.2 ± 0.7, 67.0 ± 0.7
N=C(CS)OCCCl → N/C(=C/S)OCCCl: 12.7 ± 0.6, 68.1 ± 0.6
N/C=C1\C=CC(O)CO1 → [NH2+]=CC1=CCC([O-])CO1: 61.9 ± 2.1, 68.7 ± 2.1
COC(=N)CCC(C)=O → C=C(O)CCC(=N)OC: 11.9 ± 0.6, 69.5 ± 0.7
CCOC(C)=N → C=C(N)OCC: 12.2 ± 0.4, 70.3 ± 0.4
C/C(=C\Cl)CF → C/C(=C\F)CCl: -0.8 ± 0.4, 71.0 ± 0.4
COC(=N)Cc1cccs1 → CO/C(N)=C/c1cccs1: 7.5 ± 0.7, 71.0 ± 0.7
CC(=N)OCCc1ccccc1 → C=C(N)OCCc1ccccc1: 12.0 ± 0.8, 71.2 ± 0.8
N=C(CC(F)F)OCOC(F)(F)F → N/C(=C/C(F)F)OCOC(F)(F)F: 11.7 ± 0.9, 71.6 ± 0.9
CC(=O)C1(O)NBCN1 → C=C(O)C1(O)NBCN1: 11.1 ± 0.6, 71.6 ± 0.6
COC(=O)C(O)S → CO/C(O)=C(\O)S: 26.1 ± 0.5, 75.0 ± 0.5
CC1=N/C(=C\O)C1Br → CC1=NC(CO)=C1Br: 33.3 ± 0.6, 80.5 ± 0.6
C=C[C@]12CC[C@H](N1)PC2=C → C=[C-][C@]12CC[C@H]([NH2+]1)PC2=C: 68.8 ± 0.7, 81.1 ± 0.7
NCC1(Cl)CCC1=C=CO → NCC1(Cl)CC=C1/C=C/O: -15.8 ± 0.7, 85.9 ± 0.7
COC1COC1=N → COC1=C(N)OC1: 18.5 ± 0.5, 95.0 ± 0.5